Calculated reaction energies (gas phase, electronic energies; relative to separate molecules; ±0.09 eV)

reaction, reaction energy (eV)
CCC(=S)CCl.S=NCCl>>CCC(CCl)SS/N=C/Cl,-1.99